Calculated relative energies of isomers, kcal/mol (electronic energies, gas phase; best shapes found; from a machine-learned potential, ±0.6 kcal/mol)

isomer,energy
CC1=C(S)CC(C=O)C1,0.0
CC1=C(S)C/C(=C/O)C1,7.8
C=C(CO)CC(C)=C=S,32.1
C[C@@]12C[C@]1(CO)CC2=S,34.0
C[C@@]12C[C@]1(CO)C=C2S,52.3

---

isomer,energy
O=C1CC2(N1)C(Cl)=C2Br,0.0
O=C1C/C(=C(\Cl)[C]Br)N1,9.9
OC1=NC2(C1)C(Cl)=C2Br,14.9
O=CN1CC12C(Cl)=C2Br,30.3

---

isomer,energy
BC(C1=CC1)P(O)C=N,0.0
B[C@@H](C1=CC1)P1O[C@@H]1N,12.6
[NH2+]=COP1[BH2-]C1C1=CC1,18.2

---

isomer,energy
C/C=C1\[C@H](C)NN=C(C)[C@@H]1C,0.0
C=CC1=C(C)[C@H](C)N(N)[C@@H]1C,12.4
C=C/C(=C\C)[C@@H](C)[C@H](C)N=N,24.0

---

isomer,energy
OCC1CCSN1O,0.0
O=NC(CO)CCS,13.9
C=CC(CO)N(O)S,25.2

---

isomer,energy
C=C(CC)C(=O)C#N,0.0
CC1(C(=O)C#N)CC1,4.7
CCC1=C(C#N)OC1,25.3
CC[C@@]12C(=O)[C@H]3[C@@H]1N32,47.9

---

isomer,energy
C=NC(=O)C(C)(C)Cl,0.0
C/N=C1\OCC1(C)Cl,16.3
COC1=NCC1(C)Cl,19.4
C=N/C(OC)=C(/C)Cl,30.3
COCN=C=C(C)Cl,39.7

---

isomer,energy
CCC(=N)C(C)(C)Cl,0.0
C=CC(N)C(C)(C)Cl,7.1
CC(C)(Cl)C1(N)CC1,12.1
CC(C)(Cl)C1([NH3+])[CH-]C1,86.3

---

isomer,energy
N=C=C(O)C#CO,0.0
OC=C=C=C=NO,27.3
[O-]C=C=C=C=[NH+]O,30.4
OC#CC#CNO,40.0

---

isomer,energy
CC(=O)N1CCN1,0.0
C=C(O)N1CCN1,21.2
C/C(O)=[N+]1\CC[N-]1,27.9